Computed reactions and their energies (gas phase, no zero-point energy; products apart; ±0.6 kcal/mol)

reactant: C=C(CS)OC(CC)CN
product: C/C=C/CN.CC(=O)CS
reaction energy: 5.6 kcal/mol

reactant: C=C(CS)OC(CC)CN
product: C=C(CC)OC(=C)CS.N
reaction energy: 14.0 kcal/mol

reactant: C=C(CS)OC(CC)CN
product: C#CCS.CCC(O)CN
reaction energy: 33.5 kcal/mol

reactant: C[C@@H](F)[C@@H](C)[SiH3]
product: C/C=C/C.F[SiH3]
reaction energy: -19.0 kcal/mol

reactant: C[C@@H](F)[C@@H](C)[SiH3]
product: C/C=C(\C)[SiH3].F
reaction energy: 12.9 kcal/mol

reactant: C[C@@H](F)[C@@H](C)[SiH3]
product: C=CC(C)[SiH3].F
reaction energy: 15.7 kcal/mol